Calculated reactions, lowest barriers found (electronic energies, gas phase; reactants and products apart; closed-shell steps only; from a machine-learned potential)

reaction, barrier, reaction energy (kcal/mol)
CN1NCNC1F>>CN1C=NCN1.F,26.6 ± 0.5,+8.7 ± 0.5
CN1NCNC1F>>CNNC/N=C\F,64.9 ± 0.5,+13.1 ± 0.5
CN1NCNC1F>>C1NC2CN2N1.F,66.3 ± 0.5,+33.5 ± 0.5
CN1NCNC1F>>C=NN(C)C(N)F,66.8 ± 0.5,+3.6 ± 0.5
CN1NCNC1F>>C[N-]NC/[NH+]=C/F,67.7 ± 2.1,+65.8 ± 2.1
C/N=C1\CC1=S.CC/N=C/NP>>CC/N=C/NPN(C)C1CC1=S,45.3 ± 0.9,-41.2 ± 0.8
C1=C2ONCC12.C1=NPCO1>>C1O[C@H]([C@]23C[C@H]2CNO3)N=P1,11.0 ± 0.8,-66.0 ± 0.8
CC/C=C1/NC[SiH2]1>>CC/C=C1/[NH2+]C[SiH-]1,63.1 ± 0.5,+35.0 ± 0.5
CC/C=C1/NC[SiH2]1>>CCCC1=NC[SiH2]1,64.9 ± 0.5,-4.8 ± 0.5
CCCC/C(CC)=N/CCC>>C=C.C=NC(CC)CCCC,62.0 ± 0.8,+29.9 ± 0.8
CCCC/C(CC)=N/CCC>>C.C=C(CCCC)/N=C/CC,80.7 ± 0.8,+16.6 ± 0.8
CCCC/C(CC)=N/CCC>>C.C=C(CCCC)/N=C\CC,87.2 ± 0.8,+19.0 ± 0.8
C#CC1(OC)CN=C1N>>C#C/C(OC)=C(/N)N=C,31.4 ± 0.6,-0.8 ± 0.6
C#CC1(OC)CN=C1N>>C#C/C(OC)=C(\N)N=C,38.5 ± 0.7,+0.5 ± 0.6
C#CC1(OC)CN=C1N>>C=C=C1CN=C1N.C=O,49.3 ± 0.7,+7.8 ± 0.6
C#CC1(OC)CN=C1N>>C=C=C(CN=C=N)OC,51.2 ± 0.7,-8.4 ± 0.6
C#CC1(OC)CN=C1N>>C#CC1=C(N)NC1.C=O,55.5 ± 0.7,+15.8 ± 0.6
C#CC1(OC)CN=C1N>>C#CC1(OC)CNC1=N,61.8 ± 0.6,+0.2 ± 0.6
C#CC1(OC)CN=C1N>>C#CC(CN=C=N)OC,90.1 ± 0.6,-5.3 ± 0.6
C[C@H]1C[C@@](F)(Cl)O[C@@H]1C>>C[C@H]1C=C(F)O[C@@H]1C.Cl,35.8 ± 0.6,+24.4 ± 0.6
C[C@H]1C[C@@](F)(Cl)O[C@@H]1C>>C[C@H]1C=C(Cl)O[C@@H]1C.F,54.8 ± 0.6,+21.7 ± 0.6
C[C@H]1C[C@@](F)(Cl)O[C@@H]1C>>C=C[C@@H](C)C[C@@](O)(F)Cl,63.3 ± 0.6,+13.4 ± 0.6
C[C@H]1C[C@@](F)(Cl)O[C@@H]1C>>C[C@H]1[C@H](F)[C@H](Cl)O[C@@H]1C,88.4 ± 0.6,+8.2 ± 0.6
C[C@H]1C[C@@](F)(Cl)O[C@@H]1C>>C[C@@H](O)[C@@H](C)/C=C(\F)Cl,93.8 ± 0.6,+23.1 ± 0.6
C[C@]12NC[C@H]1[C@@H]2O>>C=CC(O)C(C)=N,30.1 ± 2.1,-29.5 ± 0.5
C[C@]12NC[C@H]1[C@@H]2O>>C=C1[C@@H](O)[C@@H]1CN,76.6 ± 0.5,+2.7 ± 0.5
C=C(C)N1CCC(C)C1=N>>CC(C)=NCCC(C)C#N,41.8 ± 0.7,+2.7 ± 0.7
C=C(C)N1CCC(C)C1=N>>C=C1C[C@]2(N)[C@H](C)CCN12,64.0 ± 0.8,+15.8 ± 0.7
C=C(C)N1CCC(C)C1=N>>C=C(C)N1CCC(C)=C1N,76.5 ± 0.7,+13.1 ± 0.7
C=C(C)N1CCC(C)C1=N>>[CH-]=C(C)[NH+]1CCC(C)C1=N,79.7 ± 0.7,+76.7 ± 0.7
C=C(C)N1CCC(C)C1=N>>C=C(C)NCCC(C)=C=N,84.9 ± 0.7,+33.5 ± 0.7
COC(=S)C/C(N)=C/CO>>C=CC(=N)CC(=S)OC.O,37.8 ± 0.7,+10.9 ± 0.7
COC(=S)C/C(N)=C/CO>>COC(=S)CC(=N)CCO,57.8 ± 0.7,-2.5 ± 0.7
COC(=S)C/C(N)=C/CO>>CO.OC/C=C1/CC(=S)N1,75.6 ± 0.7,+26.6 ± 0.7
COC(=S)C/C(N)=C/CO>>C=O.N/C(=C\CO)CC=S,82.8 ± 0.7,+30.3 ± 0.7
COC(=S)C/C(N)=C/CO>>C=C=C(N)CC(=S)OC.O,87.7 ± 0.7,+27.9 ± 0.7
COC(=S)C/C(N)=C/CO>>COC(C)=S.N=C=CCO,118.8 ± 0.7,+31.6 ± 0.7
C1CC2=C1N2>>N=C=C1CC1,0.9 ± 0.4,-71.8 ± 0.4
C=CSC(=S)C=C>>C=CSC1=CCS1,34.2 ± 0.5,+9.8 ± 0.5
C=CSC(=S)C=C>>S=C=CCCC=S,40.9 ± 0.5,+9.3 ± 0.5
C=CSC(=S)C=C>>[S-]C1=CCCC=[S+]1,42.1 ± 0.5,+14.8 ± 0.5
C=CSC(=S)C=C>>C=C=S.CC=C=S,60.4 ± 0.5,+32.2 ± 0.5
C=CSC(=S)C=C>>C#C.C=CC(=S)S,60.8 ± 0.5,+38.8 ± 0.5
C=CSC(=S)C=C>>C=C=C(S)SC=C,64.2 ± 0.5,+23.9 ± 0.5